Isomers, calculated energies in kcal/mol (gas phase, electronic energies; best shapes found; ±0.5 kcal/mol)

isomer,energy
N/C=C(/S)c1ccncc1,0
NCC(=S)c1ccncc1,4
C=[NH+]C([S-])c1ccncc1,35
S=C1CNC12C=CN=CC2,44

isomer,energy
C=C(C)C(Br)C1=NCCO1,0
C=C(C)C1(Br)C=NCCO1,8
C=C(C)[C@@]12OCCN1[C@@H]2Br,28
CC1=C2OCCN(C1)C2Br,53

isomer,energy
O=S([O-])COc1ccccc1,0
O=S(C[O-])Oc1ccccc1,23
[O-]/S(O)=C/Oc1ccccc1,38

isomer,energy
C=C(C=S)CNC,0
CNC/C=C/C=S,0
CNC/C=C\C=S,2
CNCC1CC1=S,19

isomer,energy
CC/C=C/C=S,0
C=C(C)CC=S,5
S/C=C/C1CC1,13
S=CCC1CC1,13
S[C@@H]1C[C@H]2C[C@H]21,20

isomer,energy
C=C1N=COC1N,0
C=C1C=NC(O)N1,2
C/C(C=N)=N\C=O,5
C=C(C=N)/N=C\O,8
N=CC1=NC(O)C1,24

isomer,energy
C=C1CC(=S)[SiH2]1,0
C#C/C=C(\[SiH3])S,12
C#CCC([SiH3])=S,16
C#CCC(=[SiH2])S,35

isomer,energy
CS[C@@H](C)[C@H]1NCCO1,0
C=CN[C@@H](O)[C@H](C)SC,3
CSC(C)/C=N/CCO,4
CS/C(C)=C\NCCO,6
CSC(C)/C=N\CCO,7
C=N[C@@H](OC)[C@H](C)SC,16
CS[C@@H](C)[C@H]1[NH2+]C[CH-]O1,71

isomer,energy
O=C1CCCC(F)=NO1,0
O=NC1(F)CCCC1=O,21
O=NC1(F)CCC=C1O,27

isomer,energy
O=C(S)CCF,0
OC(=S)CCF,2
O/C(S)=C\CF,17
O/C(S)=C/CF,18